Calculated relative energies of isomers, kcal/mol (gas phase, no zero-point energy; best shapes found; from a machine-learned potential)

isomer,energy
CC(C=O)/N=C/C=C/O,0.0
O=CCC/N=C/C=C/O,1.7 ± 0.6
O=CC/C=N/C/C=C/O,8.4 ± 0.6
O=C/C=C/N[C@H]1C[C@@H]1O,11.8 ± 0.6
O/C=C/C=N/[C@H]1C[C@@H]1O,18.1 ± 0.6

---

isomer,energy
CC1C=C(F)CC1,0.0
C=C(F)C/C=C\C,15.8 ± 0.5
C[C@H]1C[C@@]2(F)C[C@@H]12,30.7 ± 0.5

---

isomer,energy
C=C1CC(C)=C(F)C1=C,0.0
CC1=CC2CCC2=C1F,20.1 ± 0.6
C=C1CC2CCC2=C1F,22.3 ± 0.6
CC1=C(F)C2=C(CC2)C1,26.1 ± 0.6
CC1C=C2CCC2=C1F,28.1 ± 0.6
CC1CC2=CCC2=C1F,31.2 ± 0.6

---

isomer,energy
C[SiH](N)/N=C/CCC=S,0.0
C[SiH](N)/N=C/C/C=C/S,2.0 ± 0.6
C/[Si](N)=N\[C@H]1C[C@H]1CS,23.1 ± 0.7
C[SiH](N)[N-]/C=C\CC=[SH+],55.1 ± 2.1